Calculated reaction path (electronic energies, gas phase; ±0.6 kcal/mol)

PC1=C=NC=[NH+][N-]1 → N#CP.[C-]#[N+]C=N (retro-[4+2] cycloaddition)

Start (Å)
P -0.75 -2.17 1.09
C -0.35 -0.63 0.22
C -0.47 -0.62 -1.24
N 0.16 0.44 -1.81
C 0.49 1.47 -1.07
N 0.15 1.55 0.22
N -0.23 0.47 0.93
H 0.22 -2.05 2.10
H 0.03 -2.99 0.25
H 1.01 2.32 -1.49
H 0.18 2.41 0.74

Saddle point (Å), 13.7 kcal/mol above the start
P -0.56 -2.33 1.04
C -0.46 -0.64 0.40
C -0.70 -0.50 -1.18
N 0.03 0.39 -1.67
C 0.48 1.50 -1.05
N -0.25 1.86 -0.03
N -0.38 0.40 1.08
H 0.37 -2.17 2.09
H 0.39 -2.85 0.12
H 1.39 1.97 -1.40
H 0.14 2.59 0.56

Product (Å), -39.5 kcal/mol from the start
P -0.08 -2.70 0.97
C 0.52 -1.08 1.41
C -0.58 -0.55 -1.66
N -0.49 0.57 -1.34
C -0.29 1.83 -0.78
N -0.72 2.86 -1.39
N 0.78 0.02 1.69
H 0.78 -3.37 1.87
H 0.78 -2.85 -0.14
H 0.24 1.79 0.16
H -0.49 3.68 -0.84

Changing bonds at start, saddle and product (Å; atoms numbered as listed): C2-C3 1.46, 1.60, 3.29; N6-N7 1.35, 1.84, 4.45